Easiest reactions found, calculated (gas phase, electronic energies; products apart; closed-shell steps only)

reaction, barrier, reaction energy (kJ/mol)
C[SiH2]NC(C)C>>[CH2-][SiH2][NH2+]C(C)C  268 ± 2  216 ± 2
C[SiH2]NC(C)C>>C=CC.C[SiH2]N  317 ± 2  74 ± 2
C[SiH2]NC(C)C>>CC(C)=N.C[SiH3]  332 ± 2  144 ± 2
C[SiH2]NC(C)C>>C=[SiH]NC(C)C.[H][H]  348 ± 2  230 ± 2
C[SiH2]NC(C)C>>C.CC(C)N=[SiH2]  350 ± 2  208 ± 2
C[SiH2]NC(C)C>>C.CC1C[SiH2]N1  355 ± 2  96 ± 2
C[SiH2]NC(C)C>>C.C/C=N\[SiH2]C  361 ± 9  82 ± 2
C[SiH2]NC(C)C>>CCCN[SiH2]C  465 ± 2  11 ± 2
C=C/C(=C\OC)SCN>>C=CC(=S)COC.C=N  184 ± 3  111 ± 3
C=C/C(=C\OC)SCN>>C=C/C(S)=C\OC.C=N  203 ± 3  101 ± 3
C=C/C(=C\OC)SCN>>COC1CC=C1SCN  233 ± 3  52 ± 3
C=C/C(=C\OC)SCN>>CC/C=C(\C=O)SCN  261 ± 3  -69 ± 3
C=C/C(=C\OC)SCN>>CO/C=C1/SCNC1C  277 ± 3  -44 ± 3
C=C/C(=C\OC)SCN>>C=CC(C)(C=O)SCN  335 ± 9  -58 ± 3
CC/C(=C\OC)OC>>CCC([C]OC)OC  254 ± 1  180 ± 1
CC/C(=C\OC)OC>>CCC#COC.CO  331 ± 1  159 ± 1
C/N=C(/C)C(Cl)N=O>>C=C=NC.O/N=C\Cl  169 ± 2  57 ± 2
C/N=C(/C)C(Cl)N=O>>C=C=NC.O/N=C/Cl  173 ± 2  69 ± 2